Easiest reactions found, calculated (gas phase, electronic energies; products apart; machine-learned potential)

From C[C@@H]1S[C@]1(C)C(C)(C)Cl

| product | barrier (kJ/mol) | reaction energy (kJ/mol) |
|---|---|---|
| C=C(C)[C@@]1(C)S[C@H]1C.Cl | 197 ± 3 | 71 ± 3 |
| C/C(S)=C(/C)C(C)(C)Cl | 236 ± 9 | 20 ± 3 |
| C=C(C(C)S)C(C)(C)Cl | 248 ± 3 | 16 ± 3 |
| C=CC(C)(S)C(C)(C)Cl | 255 ± 3 | 23 ± 3 |
| C=C(Cl)C(C)(C)C(C)S | 330 ± 3 | 20 ± 3 |
| C[C@@H]1SC[C@@H]1C(C)(C)Cl | 353 ± 3 | 4 ± 3 |

* * *

From C=C(C=O)CSCC

| product | barrier (kJ/mol) | reaction energy (kJ/mol) |
|---|---|---|
| C=C(C)C=O.CC=S | 164 ± 2 | 80 ± 2 |
| CCSCC1=COC1 | 242 ± 2 | 122 ± 2 |
| CC1C/C(=C\O)CS1 | 290 ± 9 | -36 ± 2 |
| C[C@@H]1C[C@H](C=O)CS1 | 350 ± 2 | -68 ± 2 |

* * *

From CC(=O)C1(Cl)CCC=C1C

| product | barrier (kJ/mol) | reaction energy (kJ/mol) |
|---|---|---|
| CC(=O)C1=C(C)C=CC1.Cl | 157 ± 3 | 49 ± 3 |
| C[C@@]1(O)[C@]2(C)C=CC[C@]12Cl | 214 ± 3 | 91 ± 3 |
| C=C1[C@@H]2CC[C@@]1(Cl)[C@]2(C)O | 257 ± 3 | 118 ± 3 |
| CC1=C(Cl)CC=C1.CC=O | 259 ± 3 | 108 ± 3 |
| C=C1[C@@H]2CC[C@@]1(Cl)[C@@H](C)O2 | 331 ± 9 | 67 ± 3 |